[R]NC(=S)NCC#C ([1,3] hydrogen shift): calculated barriers for 5 substituents R (electronic energies, gas phase; lowest routes found; from a machine-learned potential)

R = 4-methoxyphenyl: C#CCNC(=S)Nc1ccc(OC)cc1 → C#CC/N=C(/S)Nc1ccc(OC)cc1

| R | barrier (kcal/mol) | reaction energy (kcal/mol) |
|---|---|---|
| H | 36.7 ± 0.5 | 13.3 ± 0.5 |
| 4-methoxyphenyl | 38.1 ± 1.1 | 15.4 ± 1.1 |
| isopropyl | 38.5 ± 0.7 | 17.0 ± 0.7 |
| trifluoromethyl | 43.3 ± 0.8 | 18.7 ± 0.8 |
| chloro | 45.7 ± 0.6 | 19.9 ± 0.6 |